Isomers, calculated energies in kcal/mol (electronic energies, gas phase; best shapes found; from a machine-learned potential, ±0.6 kcal/mol)

| isomer | energy |
|---|---|
| C=C1C[SiH2]SN/C1=N/N | 0.0 |
| CC1=C(N=N)NS[SiH2]C1 | 3.9 |
| C[C@]12C[Si@H]1SN/C2=N\N | 11.9 |

---

| isomer | energy |
|---|---|
| C=CCC(=O)N(C)C | 0.0 |
| CN(C)C1=CCC1O | 29.6 |
| CN(C)C1(O)C=CC1 | 33.5 |
| CN(C)[C@]12CC[C@H]1O2 | 42.4 |